Calculated reactions (gas phase, electronic energies; machine-learned potential)

{
  "reactant": "C[C@@H](CCBr)[C@@H]1CC1=O",
  "reactions_kcal_mol": [
    {
      "product": "C=CC(C)CCBr.[C-]#[O+]",
      "barrier": 42,
      "error": 1,
      "type": "retro-[2+1] cycloaddition"
    },
    {
      "product": "CC(=O)/C=C(\\C)CCBr",
      "barrier": 52,
      "error": 2
    },
    {
      "product": "Br.C=C[C@H](C)[C@@H]1CC1=O",
      "barrier": 60,
      "error": 1,
      "type": "loss of hydrogen bromide"
    },
    {
      "product": "C=CCCBr.OC1=CC1",
      "barrier": 76,
      "error": 1
    }
  ]
}

{
  "reactant": "COC(O)BC=O",
  "reactions_kcal_mol": [
    {
      "product": "COC(O)[BH2-]C#[O+]",
      "barrier": 6,
      "error": 1,
      "type": "[1,2] hydrogen shift"
    },
    {
      "product": "COC(O)B1CO1",
      "barrier": 41,
      "error": 1
    },
    {
      "product": "COC(O)/B=C\\O",
      "barrier": 77,
      "error": 2,
      "type": "[1,3] hydrogen shift"
    }
  ]
}

{
  "reactant": "C=CSC(=C)NC(C)N",
  "reactions_kcal_mol": [
    {
      "product": "C=CN.C=CSC(C)=N",
      "barrier": 51,
      "error": 1
    },
    {
      "product": "C=C([N-]C(C)N)/[S+]=C\\C",
      "barrier": 51,
      "error": 1,
      "type": "[1,5] hydrogen shift"
    },
    {
      "product": "C=C=NC(C)N.CC=S",
      "barrier": 54,
      "error": 1
    },
    {
      "product": "C=CSC(=C)N.CC=N",
      "barrier": 65,
      "error": 1
    }
  ]
}

{
  "reactant": "C=C(CC)C(C)C(N)=O",
  "reactions_kcal_mol": [
    {
      "product": "C=C(CC)C(C)C(=N)O",
      "barrier": 48,
      "error": 1,
      "type": "[1,3] hydrogen shift"
    },
    {
      "product": "C/C=C(/C)CC.N=C=O",
      "barrier": 55,
      "error": 1,
      "type": "loss of isocyanic acid"
    },
    {
      "product": "C/C=C1\\C[C@@](N)(O)[C@@H]1C",
      "barrier": 69,
      "error": 1
    },
    {
      "product": "C=C(CC)/C(C)=C(\\N)O",
      "barrier": 70,
      "error": 1,
      "type": "[1,3] hydrogen shift"
    },
    {
      "product": "CC[C@@]12CO[C@]1(N)[C@@H]2C",
      "barrier": 73,
      "error": 1
    },
    {
      "product": "CC[C@@H]1COC(=N)[C@H]1C",
      "barrier": 87,
      "error": 2
    },
    {
      "product": "C=C(CC)CC.N=C=O",
      "barrier": 88,
      "error": 1,
      "type": "loss of isocyanic acid"
    },
    {
      "product": "C/C=C1\\CO[C@@H](N)[C@H]1C",
      "barrier": 92,
      "error": 1
    }
  ]
}